Isomers, calculated energies in kcal/mol (electronic energies, gas phase; best shapes found)

O[C@H]1CC=C[C@H]1/C=C/Cl < OC\C=C/C=C/C=C/Cl < O/C=C/C=C\C/C=C/Cl < Cl/C=C/C=C/CC1CO1 < OCC/C=C/C=C=CCl
0.0, 10.8 ± 0.6, 11.5 ± 0.6, 24.6 ± 0.6, 28.3 ± 0.6

---

CNC/C=N/NC < C/N=N/CCNC < C=NNCCNC < C=[NH+][N-]CCNC
0.0, 0.3 ± 0.5, 2.3 ± 0.5, 20.2 ± 0.5

---

C[C@]12O[C@@]1(C=N)SCC2=N < C=C(N)C1(C)OC(=S)C1=N < CC1=C(N)CSC(=C=N)O1 < CC1=C(N)C[SH+][C-](C#N)O1 < C/C([O-])=C(\N)C[S+]=C=C=N
0.0, 0.4 ± 0.7, 16.3 ± 0.7, 41.7 ± 0.7, 47.0 ± 2.1

---

C=C1S[C@H](C)C[C@@H]1C < C=C1SCCCC1C < C[C@H]1CCC[C@@]12CS2 < C=CCC(C)C(C)=S < C=CC(C)CCC=S < C=C=C(C)CCCS < C#CC(C)CCCS < C=C1[SH+]CCC[C-]1C
0.0, 2.1 ± 0.6, 3.7 ± 0.6, 18.5 ± 0.6, 24.0 ± 0.6, 33.8 ± 0.6, 35.8 ± 0.6, 78.1 ± 0.6

---

BCC(=C)C(=C)O < [OH+]=C1C[BH-]2CC2C1 < BCC1(O)CC1=C
0.0, 10.2 ± 0.5, 26.2 ± 0.5

---

C=CC1=NC=CSC1N < C/C=C1\N=C=CSC1N < C=C[C@]12N=C1CS[C@@H]2N < C=CC1=[NH+][C-]=CSC1N
0.0, 36.4 ± 0.6, 40.9 ± 0.7, 47.7 ± 0.7

---

CCC(C=O)NC(C)C < CCCNC(C)(C)C=O < C=C(C)NC(CC)CO < CC[C@H]1NC(C)(C)[C@H]1O < CCC1[NH2+]C(C)(C)[C-]1O
0.0, 0.6 ± 0.6, 5.8 ± 0.6, 8.7 ± 0.6, 71.9 ± 0.7

---

C#C/C(C)=C(/S)N1C=NOC1 < CC1=C=CCO/N=C\N=C\1S < C#C/C(C)=C(/[S-])N1C=[NH+]OC1 < C#C/C(C)=C(/[S-])[NH+]1C=NOC1 < C#C/C(C)=C(/S)N1[C]NOC1 < CC1=C=CN2OCN3[C@H]2[C@]13S
0.0, 15.7 ± 0.8, 19.4 ± 0.8, 20.0 ± 0.8, 24.1 ± 0.8, 50.7 ± 0.8

---

C/C=C(/C)CC(C)OC < C/C=C(/C)C(C)(C)OC < [CH2-][OH+]C(C)(C)/C(C)=C\C
0.0, 1.2 ± 0.4, 83.1 ± 0.4

---

S=C1CCN=N/C1=[NH+]\[S-] < S=C1CCN=N/C1=N\S < S/N=C1\N2N=CCC12S
0.0, 2.0 ± 0.6, 21.4 ± 0.6